Computed activation energies (electronic energies, gas phase; machine-learned potential, ±0.5 kcal/mol)

{"reactant": "CC1=C(F)C(F)C1", "reactions_kcal_mol": [{"product": "C=C(C)/C(F)=C/F", "barrier": 34.1, "type": "ring opening"}, {"product": "CC1(F)CC=C1F", "barrier": 63.5, "type": "[1,3] shift of a group"}, {"product": "C=C1CC=C1F.F", "barrier": 65.8, "type": "loss of hydrogen fluoride"}, {"product": "CC1=C(F)C=C1.F", "barrier": 80.2, "type": "loss of hydrogen fluoride"}, {"product": "C/C(F)=C1\\CC1F", "barrier": 103.4}]}